Dissociation: 6 computed examples (gas phase, electronic energies; products in contact)

(reaction energy, barrier; kcal/mol)
CCC(N)O/C(F)=C\O>>CCC=[NH2+].[O-]/C(F)=C\O  36 ± 2  43 ± 2
CCN(S)C(C)C(=O)N=S>>C/C=[N+](/S)CC.O=C=N[S-]  5 ± 2  19 ± 2
C=C(CC)C(N)Br>>C=C(C=[NH2+])CC.[Br-]  10 ± 1  23 ± 1
OOOCOOS>>O=[SH+].[O-]COOO  6 ± 2  8 ± 2
CN[C@@](C)(Cl)[C@H](C)CCl>>C/[NH+]=C(\C)C(C)CCl.[Cl-]  5 ± 1  17 ± 1
CP(C)C([O-])OO>>C[P-]C.O=COO  9 ± 1  12 ± 1